Calculated start, saddle point and product (electronic energies, gas phase; from a machine-learned potential, ±0.6 kcal/mol)

C=C/C(C)=[O+]/[B-](F)(F)F → C=CC(C)(F)OB(F)F ([1,3] shift of a group)

15
reactant, positions in Å
C 1.2 0.3 2.2
C 1.0 0.8 1.0
C 0.2 0.2 -0.0
O 0.1 0.8 -1.1
C -0.5 -1.1 0.2
H 1.8 0.8 3.0
H 0.7 -0.6 2.6
H 1.5 1.8 0.7
H -0.7 -1.6 -0.7
H 0.1 -1.7 0.9
H -1.5 -0.9 0.7
B -0.8 0.4 -2.4
F -0.6 1.4 -3.2
F -2.0 0.2 -1.9
F -0.2 -0.8 -2.8

15
transition state, 28.4 kcal/mol above the reactant
C 0.2 0.8 2.1
C 0.3 1.0 0.8
C 0.2 -0.1 -0.2
O 0.9 0.1 -1.3
C -0.1 -1.5 0.2
H 0.4 1.7 2.8
H 0.0 -0.1 2.5
H 0.6 2.0 0.4
H -0.4 -2.0 -0.6
H 0.8 -1.9 0.7
H -0.9 -1.5 1.0
B -0.1 0.3 -2.3
F -0.1 1.5 -2.8
F -1.2 0.4 -1.1
F -0.5 -0.7 -3.0

15
product, 12.5 kcal/mol relative to the reactant
C 0.4 0.6 2.2
C 0.0 1.1 1.0
C -0.3 0.2 -0.2
O 0.5 0.6 -1.2
C -0.2 -1.3 0.1
H 0.6 1.4 3.0
H 0.5 -0.4 2.4
H -0.1 2.1 0.8
H -0.5 -1.8 -0.8
H 0.9 -1.6 0.3
H -0.8 -1.6 0.9
B 0.3 0.2 -2.5
F 1.1 0.8 -3.4
F -1.6 0.4 -0.5
F -0.6 -0.6 -2.9

Changing bonds at start, saddle and product (Å; atoms numbered as listed): B12-F14 1.36, 1.60, 2.79; C3-F14 2.92, 1.72, 1.39


C=C/C(CS)=N\CC → C/C=N\C(=C/C)CS ([1,5] hydrogen shift)

19
reactant, positions in Å
C -0.8 -1.5 -1.2
C -0.2 -1.6 -0.1
C 0.2 -0.6 0.8
C -0.2 -0.7 2.3
S -2.0 -0.4 2.5
N 0.9 0.5 0.6
C 1.4 0.7 -0.8
C 0.6 1.9 -1.4
H -1.2 -2.3 -1.8
H -1.1 -0.5 -1.6
H -0.1 -2.7 0.3
H 0.4 -0.1 2.9
H -0.1 -1.8 2.6
H -1.9 0.9 2.1
H 1.3 -0.1 -1.4
H 2.4 1.0 -0.7
H -0.4 1.7 -1.5
H 1.0 2.2 -2.3
H 0.7 2.8 -0.7

19
transition state, 34.6 kcal/mol above the reactant
C -0.1 -1.2 -1.5
C -0.4 -1.4 -0.1
C 0.1 -0.5 0.9
C -0.3 -0.7 2.3
S -2.0 -0.3 2.7
N 1.0 0.4 0.6
C 1.3 0.8 -0.6
C 0.3 1.7 -1.3
H 0.0 -2.1 -2.1
H -0.6 -0.4 -2.1
H -0.6 -2.4 0.2
H 0.4 -0.2 2.9
H -0.2 -1.8 2.5
H -1.9 1.0 2.5
H 1.0 -0.4 -1.3
H 2.3 1.1 -0.8
H -0.7 1.5 -1.0
H 0.4 1.6 -2.4
H 0.5 2.7 -1.0

19
product, -5.8 kcal/mol relative to the reactant
C 0.3 -1.5 -1.7
C -0.1 -1.5 -0.2
C 0.3 -0.6 0.7
C -0.1 -0.7 2.1
S -1.1 0.7 2.7
N 1.2 0.4 0.4
C 0.9 1.4 -0.3
C -0.4 1.7 -1.0
H 0.6 -2.5 -2.0
H -0.5 -1.2 -2.3
H -0.7 -2.3 0.1
H 0.8 -0.8 2.8
H -0.7 -1.6 2.3
H -0.2 1.6 2.6
H 1.1 -0.8 -1.9
H 1.6 2.2 -0.4
H -1.2 0.9 -0.8
H -0.3 1.7 -2.1
H -0.8 2.6 -0.7

Changing bonds at start, saddle and product (Å; atoms numbered as listed): C7-H15 1.09, 1.38, 2.75; C1-H15 2.56, 1.39, 1.09